Calculated barriers (electronic energies, gas phase; machine-learned potential)

From C=N[C@]1(O)CSS[C@@]1(C)N
  C=NC(O)(CS[S-])C(C)=[NH2+]   barrier 29 ± 1 kcal/mol
  C=NC(O)(CSS)C(=C)N   barrier 39 ± 1 kcal/mol
  C/N=C(\O)CSSC(C)=N   barrier 44 ± 1 kcal/mol
  C=C(N)SSC/C(O)=N/C   barrier 45 ± 1 kcal/mol
  C=NC1=CSSC1(C)N.O   barrier 67 ± 1 kcal/mol
  C=NC(=O)CSSC(C)N   barrier 85 ± 1 kcal/mol
  C=NC(=O)C(C)(N)SSC   barrier 87 ± 1 kcal/mol

From C=C1C(=O)[C@H]2C[C@@]2(O)C1=O
  C=C1C(=O)C(C)=C(O)C1=O   barrier 48 ± 2 kcal/mol
  CC1=C(O)C(=O)C=CC1=O   barrier 76 ± 2 kcal/mol
  C=C1C(=O)CCC(=O)C1=O   barrier 76 ± 1 kcal/mol
  C=C1C(=O)C(=O)C(C)C1=O   barrier 78 ± 1 kcal/mol
  C=C(C=O)C(=O)C1C=C1O   barrier 97 ± 1 kcal/mol

From C/C(N)=C/N=C(\F)C(C)Cl
  CC(=N)/C=N\[C@H](F)[C@H](C)Cl   barrier 49 ± 1 kcal/mol
  CC(Cl)=C=N/C=C(/C)N.F   barrier 59 ± 1 kcal/mol
  C/C(N)=C/N/C(F)=C(\C)Cl   barrier 72 ± 1 kcal/mol
  C=C([NH3+])[CH-]/N=C(\F)C(C)Cl   barrier 77 ± 1 kcal/mol
  C=C(N)C/N=C(\F)C(C)Cl   barrier 81 ± 1 kcal/mol